Lowest calculated barriers found (gas phase, electronic energies; reactants and products apart; closed-shell steps only; machine-learned potential)

reactant: C=C/C=C/OC.CN(C)CF
product: C/C=C\C(CN(C)CF)OC
barrier: 56 ± 2 kcal/mol
reaction energy: -16 ± 1 kcal/mol

reactant: C=C/C=C/OC.CN(C)CF
product: CO/C=C/[C@@H](C)[C@@H](F)N(C)C
barrier: 63 ± 2 kcal/mol
reaction energy: -21 ± 1 kcal/mol

reactant: CSC(F)(Cl)C#CC(=O)F
product: C/[S+]=C(\F)C(Cl)=C=C([O-])F
barrier: 43 ± 1 kcal/mol
reaction energy: 25 ± 1 kcal/mol

reactant: CSC(F)(Cl)C#CC(=O)F
product: C=S.O=C(F)C=C=C(F)Cl
barrier: 43 ± 1 kcal/mol
reaction energy: 22 ± 1 kcal/mol

reactant: CSC(F)(Cl)C#CC(=O)F
product: CSC(=C=C(F)Cl)C(=O)F
barrier: 58 ± 2 kcal/mol
reaction energy: -4 ± 1 kcal/mol

reactant: CSC(F)(Cl)C#CC(=O)F
product: CSC(F)(Cl)C(F)=C=C=O
barrier: 61 ± 1 kcal/mol
reaction energy: 6 ± 1 kcal/mol